Computed reactions and their energies (gas phase, electronic energies; reactants and products apart; closed-shell steps only)

[O-]/C(=C\Cc1ccccc1)[O:2][CH3:1]>>[O-]/C(=C\Cc1ccccc1)[OH+:2][CH2-:1]
broken C1–H3; formed O2–H3
ΔE 67.1 ± 0.5 kcal/mol


C[C:3](C)=C[PH:4]O.N#[C:2]/[CH:1]=N/CCl>>C[C:3](C)(/C=[P:4]/O)/[CH:1]=N/CCl.N#[CH:2]
broken C1–C2, P4–H5; formed C1–C3, C2–H5
ΔE -1.8 ± 0.8 kcal/mol


CC[C:1](CF)([CH:2]=O)[O:3][NH2:4]>>CC[C:1](CF)=[O:3].[NH3:4].[O+]#[C-:2]
broken C1–C2, C2–H5, O3–N4; formed N4–H5
ΔE -34.3 ± 0.6 kcal/mol


F[C:3]#CC(N1OS1)=[S:4].NC1=CO[C:1]1=[O:2]>>NC1=CO[C:1]12[O:2][S:4]C(N1OS1)=C=[C:3]2F
formed C1–C3, O2–S4
ΔE 3.0 ± 1.0 kcal/mol


CC[C:1]1=C=C[CH2:2][CH:3](O)[O:4]1>>CC[C:1]#CC=[CH2:2].O[CH:3]=[O:4]
broken C1–O4, C2–C3
ΔE -13.9 ± 0.4 kcal/mol

CCC1=C=CC[CH:1]([OH:2])[O:3]1>>CCC(=C=CC[CH:1]=[O:2])[OH:3]
broken C1–O3, O2–H4; formed O3–H4
ΔE -17.0 ± 0.4 kcal/mol

CC[C:1]1=C=[CH:2]C[CH:3](O)[O:4]1>>CC[C:1]#C[CH2:2]C[C:3](O)=[O:4]
broken C1–O4, C3–H5; formed C2–H5
ΔE -42.4 ± 0.4 kcal/mol

CC[C:1]1=[C:2]=CCC([OH:3])O1>>CC[C@@:1]12O[C@@H](CC=[CH:2]1)[O:3]2
broken O3–H4; formed C1–O3, C2–H4
ΔE -25.6 ± 0.4 kcal/mol


CC1=CO[C@H]2[SiH2:1][C@@:2]12C>>CC1=[C:2](C)C([SiH2-:1])[O+]=C1
broken Si1–C2
ΔE 7.9 ± 0.6 kcal/mol

C[C@@]12[C@@H](O[CH:2]=[C:1]1C)[SiH2:3]2>>C[C@]12[C@H]3O[CH2:2][C@:1]1(C)[Si@@H:3]32
broken Si3–H4; formed C1–Si3, C2–H4
ΔE 5.2 ± 0.6 kcal/mol

C[C@@]12[C@@H](OC=[C:1]1C)[SiH2:2]2>>C[C@@]12[C@@H]([O+]=C[C@H:1]1C)[SiH-:2]2
broken Si2–H3; formed C1–H3
ΔE 42.2 ± 0.6 kcal/mol


O=C1CC[CH2:1]C1=C=[C:2](F)[Cl:3]>>O=C1CC[CH:1]=C1C#[C:2]F.[ClH:3]
broken C1–H4, C2–Cl3; formed Cl3–H4
ΔE 21.4 ± 0.7 kcal/mol

O=C1CC[CH2:1]C1=C=[C:2](Cl)[F:3]>>O=C1CC[CH:1]=C1C#[C:2]Cl.[FH:3]
broken C1–H4, C2–F3; formed F3–H4
ΔE 6.0 ± 0.7 kcal/mol

FC(Cl)=C=C1CC[CH2:2]C1=[O:1]>>FC(Cl)=C=C1CC[CH:2]=C1[OH:1]
broken C2–H3; formed O1–H3
ΔE 4.8 ± 0.7 kcal/mol

O=C1C[CH2:1]C[C:2]1=[C:3]=C(F)Cl>>O=C1C[C@@H:1]2C[C@:2]12/[CH:3]=C(\F)Cl
broken C1–H4; formed C1–C2, C3–H4
ΔE 8.1 ± 0.7 kcal/mol

O=[C:1]1C(=C=C(F)Cl)C[CH2:3][CH2:2]1>>O=[CH:1]C(=C=C(F)Cl)C[CH:3]=[CH2:2]
broken C1–C2, C3–H4; formed C1–H4
ΔE 21.5 ± 0.7 kcal/mol


CC(N=[C:2]=[C:3](C)[Br:4])=[O:1]>>Cc1n[c:2]([Br:4])[c:3](C)[o:1]1
broken C3–Br4; formed O1–C3, C2–Br4
ΔE -28.8 ± 0.6 kcal/mol

C[C:4](Br)=C=[N:3][C:2](=O)[CH3:1]>>C[CH:4](Br)C#[N:3].O=[C:2]=[CH2:1]
broken C1–H5, C2–N3; formed C4–H5
ΔE 4.1 ± 0.6 kcal/mol

CC(N=[C:2]=C(Br)[CH3:3])=[O:1]>>C/C(=N/[C:2]1=C(Br)[CH2:3]1)[OH:1]
broken C3–H4; formed O1–H4, C2–C3
ΔE 27.6 ± 0.6 kcal/mol

CC(=O)N=[C:1]=C(Br)[CH3:2]>>CC(=O)/N=[CH:1]\C(Br)=[CH2:2]
broken C2–H3; formed C1–H3
ΔE -7.1 ± 0.6 kcal/mol

CC(Br)=C=NC([CH3:1])=[O:2]>>CC(Br)=C=NC(=[CH2:1])[OH:2]
broken C1–H3; formed O2–H3
ΔE 15.7 ± 0.6 kcal/mol


Nc1c[c:1](=O)[s:2]o1.[SiH3]CC[OH:3]>>N/C(=C/[C:1](=O)[O:3]CC[SiH3])O[SH:2]
broken C1–S2, O3–H4; formed C1–O3, S2–H4
ΔE 1.5 ± 0.8 kcal/mol

O=c1soc([NH2:1])[cH:2]1.OCC[SiH3]>>O=C1SOC(=[NH:1])[CH2:2]1.OCC[SiH3]
broken N1–H3; formed C2–H3
ΔE 7.4 ± 0.8 kcal/mol

Nc1c[c:1](=[O:2])so1.[SiH3]CC[OH:3]>>NC1=C[C:1]([OH:2])([O:3]CC[SiH3])SO1
broken O3–H4; formed C1–O3, O2–H4
ΔE 7.6 ± 0.8 kcal/mol


CP[CH:1](C1(CF)CC1)[CH2:2][Cl:3]>>CP[C:1](C1(CF)CC1)=[CH2:2].[ClH:3]
broken C1–H4, C2–Cl3; formed Cl3–H4
ΔE 17.9 ± 0.7 kcal/mol

CPC(CCl)[C:1]1([CH2:2]F)C[CH2:3]1>>CPC(CCl)/[C:1](C[CH3:3])=[CH:2]\F
broken C1–C3, C2–H4; formed C3–H4
ΔE -6.7 ± 0.7 kcal/mol


N[Si@@H:1]1[C@H]2C[C@H:2]21.O=C[CH2:3][O:4][Cl:5]>>N[SiH:1](C1C[CH2:2]1)[Cl:5].O=C[CH:3]=[O:4]
broken Si1–C2, C3–H6, O4–Cl5; formed Si1–Cl5, C2–H6
ΔE -104.2 ± 0.7 kcal/mol

C1[C@@H]2[C@H]1[Si@H]2[NH2:1].ClOC[CH:3]=[O:2]>>ClOC[C@H:3]([NH:1][Si@H]1[C@@H]2C[C@@H]21)[OH:2]
broken N1–H4; formed N1–C3, H4–O2
ΔE -13.3 ± 0.7 kcal/mol


CN(C)[C:2](C)([BH2:1])[CH3:3]>>C[N+](C)=[C:2](C)[BH2-:1][CH3:3]
broken C2–C3; formed B1–C3
ΔE -7.3 ± 0.5 kcal/mol

CN(C)[C:2](C)([BH2:1])[CH3:3]>>C[N+](C)=[C:2](C)[CH2:3][BH3-:1]
broken B1–C2, C3–H4; formed B1–C3, B1–H4
ΔE 2.1 ± 0.5 kcal/mol

CC([BH2:1])([CH3:2])[N:3](C)C>>CC1([NH+:3](C)C)[BH2-:1][CH2:2]1
broken C2–H4; formed B1–C2, N3–H4
ΔE 13.8 ± 0.5 kcal/mol

CN([C:2](C)(C)[BH2:1])[CH3:3]>>CN([CH:2](C)C)[CH2:3][BH2:1]
broken B1–C2, C3–H4; formed B1–C3, C2–H4
ΔE -2.6 ± 0.5 kcal/mol